Reactions found by calculation (gas phase, electronic energies; products apart; closed-shell steps only)

reactant: CP[C@H]1S[NH:1][C@@H:2]1[OH:3]
product: CPC(S[NH2:1])[CH:2]=[O:3]
bonds: broken N1-C2, O3-H4; formed N1-H4
barrier: 39 ± 1 kcal/mol
reaction energy: -12 ± 1 kcal/mol

reactant: CP[C@H:1]1[S:2][NH:3][C@@H:4]1O
product: CP[CH:1]=[S:2].O[CH:4]=[NH:3]
bonds: broken C1-C4, S2-N3
barrier: 55 ± 2 kcal/mol
reaction energy: -2 ± 1 kcal/mol

reactant: CP[C@H:1]1SN[C@@H:2]1[OH:3]
product: CP[CH2:1]SN[CH:2]=[O:3]
bonds: broken C1-C2, O3-H4; formed C1-H4
barrier: 84 ± 1 kcal/mol
reaction energy: -21 ± 1 kcal/mol

reactant: CO/N=[CH:1]/C(C)(NN)[NH2:2]
product: CO/N=[C-:1]/C(C)(NN)[NH3+:2]
bonds: broken C1-H3; formed N2-H3
barrier: 67 ± 1 kcal/mol
reaction energy: +61 ± 1 kcal/mol

reactant: C(=C1\NNC[NH:2]1)/[NH2:1]
product: C([C-]1NNC[NH2+:2]1)=[NH:1]
bonds: broken N1-H3; formed N2-H3
barrier: 36 ± 1 kcal/mol
reaction energy: +33 ± 1 kcal/mol

reactant: N/[CH:1]=C1\NCN[NH:2]1
product: N[CH2:1]C1=[N:2]NCN1
bonds: broken N2-H3; formed C1-H3
barrier: 64 ± 1 kcal/mol
reaction energy: -13 ± 1 kcal/mol

reactant: N/C=C1/N[NH:3][CH2:2][NH:1]1
product: N/C=C(/N[NH2:3])[N:1]=[CH2:2]
bonds: broken N1-H4, C2-N3; formed N3-H4
barrier: 65 ± 1 kcal/mol
reaction energy: +8 ± 1 kcal/mol